Computed reactions, easiest found (gas phase, no zero-point energy; relative to the pair in contact; products in contact; from a machine-learned potential)

COC(=O)CCBr.[BH4-]
- B.CCC(=O)OC.[Br-]: barrier 15.6 ± 0.6 kcal/mol, ΔE -16.9 ± 0.8 kcal/mol  (loss of bromide)
- O=CCCBr.[BH3-]OC: barrier 35.2 ± 0.6 kcal/mol, ΔE -5.7 ± 0.6 kcal/mol
- [BH3-]C(O)(CCBr)OC: barrier 51.0 ± 0.6 kcal/mol, ΔE -4.8 ± 0.6 kcal/mol  (addition)

* * *

CC(=O)CCBr.[BH4-]
- B.CCC(C)=O.[Br-]: barrier 15.7 ± 0.5 kcal/mol, ΔE -19.6 ± 0.6 kcal/mol  (loss of bromide)
- B.C=C.CC=O.[Br-]: barrier 39.1 ± 0.6 kcal/mol, ΔE 11.6 ± 0.7 kcal/mol
- [BH3-]C(C)(O)CCBr: barrier 43.1 ± 0.5 kcal/mol, ΔE -15.0 ± 0.5 kcal/mol  (addition)
- C.[BH3-]C(=O)CCBr: barrier 57.1 ± 0.5 kcal/mol, ΔE -12.2 ± 0.5 kcal/mol

* * *

COCC(C)Br.[BH4-]
- B.CCCOC.[Br-]: barrier 20.7 ± 0.6 kcal/mol, ΔE -15.6 ± 0.7 kcal/mol  (loss of bromide)
- BOCC(C)Br.[CH3-].[H][H]: barrier 101.9 ± 2.1 kcal/mol, ΔE 32.9 ± 0.5 kcal/mol  (loss of hydrogen)

* * *

CC(=O)CC(C)Br.[Br-]
- Br.C/C=C/C(C)=O.[Br-]: barrier 27.1 ± 0.6 kcal/mol, ΔE 19.3 ± 0.6 kcal/mol  (loss of hydrogen bromide)
- Br.C=CCC(C)=O.[Br-]: barrier 34.0 ± 0.6 kcal/mol, ΔE 23.6 ± 0.6 kcal/mol  (loss of hydrogen bromide)
- C=CC.CC(=O)Br.[Br-]: barrier 51.8 ± 0.6 kcal/mol, ΔE 22.8 ± 0.6 kcal/mol  (loss of propene)